Calculated relative energies of isomers, eV (gas phase, electronic energies; best shapes found; ±0.03 eV)

N#C/C=C\c1cccs1  0.00
[c-]1ccc2sccc2[nH+]1  1.00
C1=CC=C2SC=CC2N=1  2.90
C1=C[C@H]2C(=C[C@@H]3N=C23)S1  3.25